Computed activation energies (electronic energies, gas phase; relative to separate molecules; closed-shell steps only; from a machine-learned potential)

Reactions of C[C@@H](O)[C@@](C)(Cl)ONC=O

| product | barrier (kcal/mol) | kind |
|---|---|---|
| C=C(ONC=O)C(C)O.Cl | 49.2 ± 0.7 | loss of hydrogen chloride |
| C[C@@H](O)[C@@](C)(Cl)O/N=C/O | 53.6 ± 0.7 | [1,3] hydrogen shift |
| C/C(O)=C(\C)ONC=O.Cl | 55.5 ± 0.7 | loss of hydrogen chloride |
| CC(O)C(C)(Cl)[NH+]([O-])C=O | 66.6 ± 2.1 | [1,2] shift of a group |
| CC(=O)C(C)O.NC(=O)Cl | 76.7 ± 0.7 |  |
| C=CC(C)(Cl)ONC=O.O | 79.1 ± 0.7 | loss of water |
| C[C@H]1O[C@@H](O)NO[C@]1(C)Cl | 99.3 ± 0.7 |  |

Reactions of C#C[C@@H]1O[C@H]1O.CCOc1onnc1Br

| product | barrier (kcal/mol) | kind |
|---|---|---|
| CCO[C@]12ON(C=C1[C@@H]1O[C@H]1O)N=C2Br | 28.9 ± 1.1 | [4+2] cycloaddition |

Reactions of FC1(Br)CCN=C1N=S

| product | barrier (kcal/mol) | kind |
|---|---|---|
| FC1(Br)CCN2S3=NC231 | 22.5 ± 2.1 |  |
| Br.FC1=C(N=S)N=CC1 | 43.9 ± 2.1 | loss of hydrogen bromide |
| FC1(Br)CC=N/C1=N\S | 58.0 ± 2.1 | [1,5] hydrogen shift |
| F.S=NC1=NCC=C1Br | 64.9 ± 2.1 | loss of hydrogen fluoride |
| F[C@@H]1C(N=S)=NC[C@@H]1Br | 74.3 ± 2.1 |  |

Reactions of C=C/N=C/C(F)/C=C/O

| product | barrier (kcal/mol) | kind |
|---|---|---|
| O/C=C/[C@@H](F)[C@H]1CC=N1 | 39.4 ± 0.6 | ring closure (ring of 4) |
| O[C@@H]1CC=N[C@H]2[C@H](F)[C@H]21 | 43.2 ± 0.6 |  |
| C=CN1[C@H](F)C=C[C@@H]1O | 44.5 ± 0.6 |  |
| C=C/N=C/C(F)CC=O | 61.3 ± 0.6 | [1,3] hydrogen shift |
| C=CN=C=C/C=C/O.F | 66.0 ± 0.6 | loss of hydrogen fluoride |
| C=C=N[C@@H]1[C@H](F)[C@@H]1CO | 68.9 ± 0.6 |  |
| C=CN/C=C(F)\C=C\O | 69.1 ± 0.7 | [1,3] hydrogen shift |

Reactions of CC1=C2NNC[C@@H](N)[C@H]12

| product | barrier (kcal/mol) | kind |
|---|---|---|
| C[C@H]1C(=N)[C@@H]1[C@H](N)C=N | 39.5 ± 0.6 |  |

Reactions of CB/C=N/OC.CC/C=C(\O)S

| product | barrier (kcal/mol) | kind |
|---|---|---|
| CCC([BH-](C)/C=[NH+]/OC)C(O)=S | 2.6 ± 0.9 | addition |

Reactions of CSCC#CCN

| product | barrier (kcal/mol) | kind |
|---|---|---|
| C=C=CCN.C=S | 44.3 ± 0.5 |  |
| C=C=C(CN)SC | 56.7 ± 0.5 | [1,3] shift of a group |
| CSC=C=[C-]C[NH3+] | 61.0 ± 0.5 | [1,5] hydrogen shift |
| CSC/C=C1\CN1 | 91.9 ± 2.1 |  |

Reactions of N=C1C=C(N)O1.O=C(Br)C1=CN1

| product | barrier (kcal/mol) | kind |
|---|---|---|
| N=C1OC(=N)C1C1N/C1=C(/O)Br | 4.4 ± 1.0 | addition |
| NC1=C[C@@](N)([C@]2(C(=O)Br)C=N2)O1 | 12.4 ± 0.8 | addition |
| NC1=C[C@@](N)([C@@H]2N=C2C(=O)Br)O1 | 17.4 ± 0.9 | addition |

Reactions of CN1CNN(CC=O)S1

| product | barrier (kcal/mol) | kind |
|---|---|---|
| C[NH+]([S-])C/N=N/CC=O | 50.8 ± 0.6 |  |
| C=NSN(C)CNC=O | 53.2 ± 0.6 |  |
| CN1CNN(/C=C/O)S1 | 74.4 ± 0.7 | [1,3] hydrogen shift |

Reactions of C/C=C(\F)C(=O)CCC(=O)F

| product | barrier (kcal/mol) | kind |
|---|---|---|
| C=C/C(F)=C(/O)CCC(=O)F | 85.3 ± 0.8 | [1,5] hydrogen shift |
| C=CC(=O)/C(F)=C/C.O=CF | 103.1 ± 2.2 |  |

Reactions of CC/C([SiH3])=N/CC#N

| product | barrier (kcal/mol) | kind |
|---|---|---|
| CCC1=NC/C1=N/[SiH3] | 58.8 ± 0.6 |  |
| C=N/C([SiH3])=C\C.[C-]#[NH+] | 61.0 ± 0.6 |  |
| CCC1=NCC=N[SiH2]1 | 61.7 ± 0.6 |  |
| C#N.C=NC(=[SiH2])CC | 65.3 ± 0.6 | loss of hydrogen cyanide |
| CCC1=NC[C]N[SiH2]1 | 69.4 ± 0.6 |  |
| CCC1([SiH3])N=CC=N1 | 71.0 ± 0.6 |  |

Reactions of CO[C@@H](C)[C@@](C)(Br)CN

| product | barrier (kcal/mol) | kind |
|---|---|---|
| Br.COC(C)/C(C)=C/N | 47.5 ± 0.6 | loss of hydrogen bromide |
| Br.C=C(CN)C(C)OC | 50.6 ± 0.6 | loss of hydrogen bromide |
| C=CC(C)(Br)CN.CO | 69.2 ± 0.6 | loss of methanol |
| C=N.CO[C@@H](C)[C@@H](C)Br | 105.7 ± 0.7 |  |